Isomers, calculated energies in kcal/mol (gas phase, no zero-point energy; best shapes found; machine-learned potential)

| isomer | energy |
|---|---|
| CNC(=S)N=O | 0.0 |
| CSC(=N)N=O | 5.4 ± 0.4 |
| C=[S+]C(=N)[N-]O | 40.2 ± 2.1 |

| isomer | energy |
|---|---|
| CBOC(C)CC=O | 0.0 |
| CBOCCCC=O | 2.1 ± 0.6 |
| C[BH2-][O+]1CC1CC=O | 67.2 ± 0.6 |

| isomer | energy |
|---|---|
| CC1(C#N)CCCC[SiH2]1 | 0.0 |
| C=CCC[SiH2]C(C)=C=N | 42.0 ± 0.6 |
| C[C@@]12[C]N[C@@H](CCC1)[SiH2]2 | 50.5 ± 0.6 |

| isomer | energy |
|---|---|
| CCCC/C=C/C(=N)N | 0.0 |
| C[C@@H]1CC[C@@H]1CC(=N)N | 5.6 ± 0.6 |
| C[C@@H]1CC[C@@H]1C=C(N)N | 13.7 ± 0.6 |
| C=CCC/C=C\C(N)N | 21.9 ± 0.6 |
| C[C@@H]1CC[C@@H]1/[C-]=C(\N)[NH3+] | 89.3 ± 0.6 |